Computed reactions and their energies (gas phase, electronic energies; reactants and products apart)

reaction, reaction energy (kcal/mol)
C1N[C@H]2C[C@@H]1N2.O=NC(=S)SS>>O/N=C(/SS)S[C@@]12CN[C@@H](C1)N2,-38.5 ± 0.9
C1N[C@H]2C[C@@H]1N2.O=NC(=S)SS>>SS/C(S)=N/O[C@@]12CN[C@@H](C1)N2,-38.0 ± 0.9
CC[C@H]1CC[C@H]1C(C)=O>>C/C=C\CC/C=C(\C)O,+8.6 ± 0.4
C=C(Br)N(C)C.C[C@H](N)[C@H](C)O>>C[C@H](N)[C@H](C)O[C@@](C)(Br)N(C)C,-21.9 ± 0.8
CCSC(C)(O)/C=N/C>>CC=S.CN/C=C(/C)O,+26.1 ± 0.6
CCSC(C)(O)/C=N/C>>C=C(/C=N/C)SCC.O,+16.8 ± 0.6
CC(O)C(F)F.ClCS[SiH2]Cl>>CC(O[SiH2]SCCl)C(F)F.Cl,+1.9 ± 0.8
CC(O)C(F)F.ClCS[SiH2]Cl>>CC(O[SiH2]Cl)C(F)F.SCCl,-9.4 ± 0.8
CC(O)C(F)F.ClCS[SiH2]Cl>>C[C@H](O[Si@@H](Cl)SCCl)C(F)F.[H][H],-20.0 ± 0.8
CC(O)C(F)F.ClCS[SiH2]Cl>>CC(O)CF.F[SiH](Cl)SCCl,-44.5 ± 0.8
CC(O)C(F)F.ClCS[SiH2]Cl>>CCC(F)F.O[SiH](Cl)SCCl,-44.1 ± 0.8
C/N=C/C(C)(F)OC=O>>C=C(F)/C=N/C.O=CO,+19.3 ± 0.6
C/N=C/C(C)(F)OC=O>>CN/C=C(\C)F.O=C=O,-8.3 ± 0.6
C/N=C/C(C)(F)OC=O>>C/N=C/C(C)(O)F.[C-]#[O+],+3.0 ± 0.6
C/N=C/C(C)(F)OC=O>>CN=C=C(C)F.O=CO,+33.9 ± 0.6
C/N=C/C(C)(F)OC=O>>C=N[C@H]1OCO[C@]1(C)F,+8.8 ± 0.7
C/N=C/C(C)(F)OC=O>>CN=C=C(C)OC=O.F,+30.9 ± 0.6
CCCCC(=O)C1CON1>>C=O.CCCCC(=O)C=N,-27.7 ± 0.7
CCCCC(=O)C1CON1>>CCCCC(=O)C(=N)CO,-51.7 ± 0.7
N[C@H]1C[C@H]2CC(=C=C=NS)N21>>N=CCC1CC(C=C=NS)=N1,-25.5 ± 0.8